[R]c1ccccc1 with hydrogen chloride (addition): calculated barriers for 8 substituents R (electronic energies, gas phase; relative to separate molecules; lowest routes found; ±3 kJ/mol)

R = aminomethyl: Cl.NCc1ccccc1 → NC[C@@H]1C=C[C@@H](Cl)C=C1

barrier, reaction energy (kJ/mol)
R = carbamoyl, 204, 78
R = fluoromethyl, 204, 68
R = aminomethyl, 206, 71
R = cyclopropyl, 206, 75
R = 2-hydroxyethyl, 208, 84
R = dihydroxyboryl, 208, 80
R = formyl, 215, 90
R = methoxy, 221, 91